Hydrogen shift: 10 computed examples (electronic energies, gas phase; reactants and products apart; closed-shell steps only; ±0.6 kcal/mol)

(barrier, reaction energy; kcal/mol)
C1#[N+][N-]CO1.ClC1=C2SCN2N1 | ClC1=C2SCN2N1.[C-]1=[NH+]N=CO1 | 11.1 | -41.5
CC1C=C(C#N)SC1 | CC1C=[S+][C-](C#N)C1 | 63.1 | 31.4
CC(C)(C)N1C=NOC1 | CC(C)(C)[N+]1=CON[CH-]1 | 71.5 | 52.7
CC1=CC(=O)C(N)CC1 | CC1C=C([O-])C(=[NH2+])CC1 | 75.5 | 21.0
C=CC1=CNCC1 | C=CC1=C[NH2+]C[CH-]1 | 70.4 | 54.1
CO[C@@H]1NCB[C@H]1Br | COC1=[NH+]C[BH2-]C1Br | 33.0 | 0.2
CC1CNC(C)(C)S1 | C[C-]1C[NH2+]C(C)(C)S1 | 76.1 | 70.7
CN1CC(N)C=NC1=S | C[N+]1=CC(N)CN=C1[S-] | 53.8 | 22.3
CC1(CC#N)CCO1 | CC1(CC#N)[CH-]C[OH+]1 | 94.6 | 89.8
C=C(Cl)C1CNO[SiH2]C1 | C=C(Cl)C1C[NH2+]O[SiH-]C1 | 61.0 | 48.4